[3,3] sigmatropic shift: 12 computed examples (electronic energies, gas phase; closed-shell steps only)

reaction energy, barrier in kJ/mol
- C=COC(C)C(=O)CCl → C/C=C(\CCl)OCC=O: 20 ± 3, 205 ± 3
- CC1(C(=C=O)OBr)C(=O)N1O → CC1=C(OBr)C(=O)O/C1=N/O: -256 ± 3, 45 ± 9
- CC(O)(C#N)N=C=C(N)F → CC(O)=C=NC(N)(F)C#N: -15 ± 3, 102 ± 3
- C=C(C)N(O)SC(N)=S → C/C(CSC(N)=S)=N\O: -91 ± 3, 105 ± 3
- C=CCO/C(F)=C\C → C=CCC(C)C(=O)F: -141 ± 2, 83 ± 2
- C=COC(C)(C=O)CC → CC/C(C)=C/OCC=O: 14 ± 2, 187 ± 2
- C=C=CSC(=C)CF → C#CCCC(=S)CF: -14 ± 2, 103 ± 2
- C=C1NCN=C1C#N → C=NC1(C#N)CC1=N: 161 ± 2, 269 ± 9
- C=C(N=O)[C@]12C[C@H]1CC(=S)S2 → O=NC1=C2CC2CC(=S)SC1: 78 ± 3, 203 ± 3
- C=C(C=O)CC(C)=C=O → C=C(C=O)COC#CC: 174 ± 2, 238 ± 2
- FC1=CCC2=CCN1C2 → C=C1C[C@H]2C(F)=NC[C@@H]12: -134 ± 3, 221 ± 9
- N#CN1CC=NC1CF → FC/C=N/C1CN=C=N1: 285 ± 3, 363 ± 3